Lowest calculated barriers found (gas phase, electronic energies; reactants and products apart; closed-shell steps only; machine-learned potential)

{
 "reactant": "O=C1CNCNS1",
 "reactions_kcal_mol": [
  {
   "product": "C=NSC(=O)CN",
   "reaction_energy": 8,
   "barrier": 51,
   "error": 1
  },
  {
   "product": "C=NCC(=O)SN",
   "reaction_energy": 8,
   "barrier": 60,
   "error": 1
  },
  {
   "product": "N=CNCC(O)=S",
   "reaction_energy": -8,
   "barrier": 64,
   "error": 1
  },
  {
   "product": "OC1=CNCNS1",
   "reaction_energy": 13,
   "barrier": 69,
   "error": 1,
   "type": "[1,3] hydrogen shift"
  },
  {
   "product": "OC12CN1CNS2",
   "reaction_energy": 28,
   "barrier": 70,
   "error": 1
  }
 ]
}

{
 "reactant": "C=C(C)CC(=O)/C(Cl)=N/N",
 "reactions_kcal_mol": [
  {
   "product": "C=C(C)CC([O-])=C=[N+]=N.Cl",
   "reaction_energy": 45,
   "barrier": 54,
   "error": 1,
   "type": "loss of hydrogen chloride"
  },
  {
   "product": "C=C1CC(=O)C(Cl)(NN)C1",
   "reaction_energy": -4,
   "barrier": 57,
   "error": 1
  },
  {
   "product": "CC(C)=CC(=O)/C(Cl)=N/N",
   "reaction_energy": -3,
   "barrier": 65,
   "error": 1
  },
  {
   "product": "C=C(C)/C=C(O)/C(Cl)=N/N",
   "reaction_energy": 3,
   "barrier": 70,
   "error": 1,
   "type": "[1,3] hydrogen shift"
  },
  {
   "product": "C=C1COC(/C(Cl)=N/N)C1",
   "reaction_energy": 9,
   "barrier": 83,
   "error": 2
  }
 ]
}

{
 "reactant": "N=C(O)CC1=NC1",
 "reactions_kcal_mol": [
  {
   "product": "C=C1CN1.N=C=O",
   "reaction_energy": 11,
   "barrier": 37,
   "error": 1,
   "type": "loss of isocyanic acid"
  },
  {
   "product": "C=C1CN1.N#CO",
   "reaction_energy": 36,
   "barrier": 51,
   "error": 1
  },
  {
   "product": "N=C1[CH-][NH+]=C(O)C1",
   "reaction_energy": 7,
   "barrier": 66,
   "error": 1
  },
  {
   "product": "N#CCC1=NC1.O",
   "reaction_energy": 13,
   "barrier": 69,
   "error": 1,
   "type": "loss of water"
  },
  {
   "product": "C=C=NC.N#CO",
   "reaction_energy": 21,
   "barrier": 70,
   "error": 1
  },
  {
   "product": "CC1=NC1.N=C=O",
   "reaction_energy": 3,
   "barrier": 85,
   "error": 1,
   "type": "loss of isocyanic acid"
  }
 ]
}

{
 "reactant": "CC1=NCC(C)BC1",
 "reactions_kcal_mol": [
  {
   "product": "CC1=[N+]=CC(C)[BH2-]C1",
   "reaction_energy": 14,
   "barrier": 20,
   "error": 1,
   "type": "hydrogen shift"
  },
  {
   "product": "C=BC(C)C/N=C/C",
   "reaction_energy": 37,
   "barrier": 51,
   "error": 1
  },
  {
   "product": "C=CBCC(C)N=C",
   "reaction_energy": 24,
   "barrier": 64,
   "error": 1
  },
  {
   "product": "C=C1CBC(C)CN1",
   "reaction_energy": 7,
   "barrier": 65,
   "error": 1,
   "type": "[1,3] hydrogen shift"
  }
 ]
}

{
 "reactant": "C/C(Br)=C1\\COC(C)O1",
 "reactions_kcal_mol": [
  {
   "product": "C=COCC(=O)C(C)Br",
   "reaction_energy": 8,
   "barrier": 61,
   "error": 1
  },
  {
   "product": "Br.C=C=C1COC(C)O1",
   "reaction_energy": 37,
   "barrier": 73,
   "error": 1,
   "type": "loss of hydrogen bromide"
  },
  {
   "product": "C=CO/C(CO)=C(/C)Br",
   "reaction_energy": 21,
   "barrier": 73,
   "error": 1
  },
  {
   "product": "C=C(OC(C)=O)C(C)Br",
   "reaction_energy": -16,
   "barrier": 74,
   "error": 2
  }
 ]
}

{
 "reactant": "CC(=O)CSO.NC(O)C1C=C1",
 "reactions_kcal_mol": [
  {
   "product": "C[C@@](O)(CSO)[C@@H]1C=C1[C@@H](N)O",
   "reaction_energy": -15,
   "barrier": 37,
   "error": 1,
   "type": "addition"
  },
  {
   "product": "C[C@@H](CSO)O[C@H]1C=C1[C@H](N)O",
   "reaction_energy": -4,
   "barrier": 39,
   "error": 1,
   "type": "addition"
  },
  {
   "product": "C[C@@H](CSO)O[C@@H]1C=C1[C@@H](N)O",
   "reaction_energy": -8,
   "barrier": 40,
   "error": 1,
   "type": "addition"
  },
  {
   "product": "CC(=O)CSO[C@@H]1C[C@@H]1[C@@H](N)O",
   "reaction_energy": -41,
   "barrier": 44,
   "error": 1,
   "type": "addition"
  }
 ]
}

{
 "reactant": "C=NC1(Br)C=CN(C)N=C1C",
 "reactions_kcal_mol": [
  {
   "product": "C#N.CC1=NN(C)CC=C1Br",
   "reaction_energy": 10,
   "barrier": 50,
   "error": 1,
   "type": "loss of hydrogen cyanide"
  }
 ]
}

{
 "reactant": "C=C(O)N(S)OC",
 "reactions_kcal_mol": [
  {
   "product": "C/C(O)=N\\S.C=O",
   "reaction_energy": -37,
   "barrier": 33,
   "error": 1,
   "type": "loss of formaldehyde"
  },
  {
   "product": "C=C(O)N=S.CO",
   "reaction_energy": -12,
   "barrier": 39,
   "error": 2,
   "type": "loss of methanol"
  },
  {
   "product": "CON(S)C(C)=O",
   "reaction_energy": -20,
   "barrier": 50,
   "error": 1,
   "type": "[1,3] hydrogen shift"
  }
 ]
}